Computed reactant, transition state and product (gas phase, no zero-point energy; from a machine-learned potential, ±0.6 kcal/mol)

C[C@@H]1C[C@](C)(CC=S)O1 → C=C1CC(C)O1.C=CS

Start (Å)
C 1.14 -0.91 2.39
C 1.35 -0.34 1.01
C 0.47 0.84 0.57
C 0.04 -0.07 -0.59
C 0.60 0.31 -1.94
C -1.44 -0.43 -0.66
C -2.29 0.74 -1.04
S -3.27 0.82 -2.32
O 0.78 -1.19 -0.03
H 1.65 -1.86 2.48
H 1.53 -0.22 3.14
H 0.07 -1.06 2.57
H 2.41 -0.18 0.82
H -0.33 1.07 1.28
H 0.99 1.75 0.29
H 0.47 -0.51 -2.65
H 1.67 0.52 -1.86
H 0.10 1.19 -2.34
H -1.74 -0.77 0.33
H -1.59 -1.25 -1.36
H -2.21 1.60 -0.39

Saddle point (Å), 48.8 kcal/mol above the start
C 1.03 -1.12 2.14
C 1.57 -0.50 0.88
C 1.05 0.87 0.42
C 0.59 0.10 -0.78
C 0.31 0.42 -2.13
C -1.85 -0.35 -0.02
C -2.44 0.73 -0.59
S -2.66 0.88 -2.28
O 1.02 -1.10 -0.35
H 1.30 -2.17 2.19
H 1.45 -0.61 3.00
H -0.06 -1.04 2.18
H 2.66 -0.59 0.83
H 0.27 1.31 1.03
H 1.82 1.62 0.20
H 0.60 -0.36 -2.82
H 0.67 1.41 -2.40
H -0.89 0.56 -2.31
H -1.70 -0.39 1.05
H -1.67 -1.25 -0.59
H -2.68 1.59 0.03

Product (Å), 20.4 kcal/mol from the start
C 0.97 0.15 1.82
C 1.76 0.12 0.55
C 1.55 1.27 -0.45
C 1.06 0.18 -1.36
C 0.61 0.07 -2.61
C -2.06 -1.61 0.57
C -2.79 -0.49 0.59
S -2.48 0.99 -0.29
O 1.21 -0.82 -0.43
H 1.01 -0.82 2.32
H 1.39 0.90 2.50
H -0.07 0.40 1.62
H 2.81 -0.13 0.72
H 0.79 1.99 -0.15
H 2.45 1.79 -0.78
H 0.33 -0.89 -3.01
H 0.55 0.95 -3.23
H -1.48 0.52 -1.06
H -2.37 -2.46 1.16
H -1.16 -1.69 -0.02
H -3.68 -0.41 1.21

Bond lengths, start to saddle to product (Å; atoms in order): C4–C6 1.53, 2.60, 4.09; C5–H18 1.09, 1.22, 2.64; S8–H18 3.39, 1.79, 1.34